Loss of formaldehyde: 9 computed examples (electronic energies, gas phase; products apart; closed-shell steps only)

barrier, reaction energy in kJ/mol
N=C(Cc1ccccc1)OCO → C=O.NC(=O)Cc1ccccc1: 83 ± 4, 29 ± 4
CCCNN(CO)CC(C)=O → C=O.CCCNNCC(C)=O: 176 ± 3, 74 ± 3
CNC1(OCO)C=C1C → C=O.CNC1(O)C=C1C: 206 ± 3, 75 ± 3
COCC(=N)OCN → C=C(N)OCN.C=O: 283 ± 2, 89 ± 2
COC1COC1=N → C=O.NC1=CCO1: 292 ± 2, 108 ± 2
COC(=N)CC(=O)OC → C=O.COC(=N)CC=O: 344 ± 3, 152 ± 3
COC(=N)CF → C=O.N[C]CF: 370 ± 2, 233 ± 2
COC(=N)CCF → C=O.N[C]CCF: 373 ± 2, 256 ± 2
CNC(=O)C(C)COC → C=O.CNC(=O)C(C)C: 376 ± 9, 38 ± 3